Isomers by computed energy, kcal/mol (gas phase, electronic energies; best shapes found; ±0.5 kcal/mol)

CC(=O)NC(C)C(=O)[O-]  0
C/C([O-])=N/C(C)C(=O)O  9
CC(=O)C(C)NC(=O)[O-]  12
CC(=O)N/C(C)=C(\[O-])O  29
C=C([O-])NC(C)C(=O)O  32

CC([S-])C(=O)O  0
CC(S)C(=O)[O-]  5
C/C(S)=C(\[O-])O  27

CP(C)CCC(=O)[O-]  0
CP(C)C/C=C(\[O-])O  20
[CH2-]CC(=O)OP(C)C  53

C=c1nc(CCl)c(=C)[nH]1  0
C#C/N=C(/CCl)C(=C)N  44
NC1=C(CCl)N=C=CC1  45

C=CCC#CC=N  0
N=CC#CC1CC1  4
CCC=C=C=C=N  9
N=C/C=C1/[C@H]2C[C@@H]12  13
C1=C=CNCCC=1  20
NC=C=C=C1CC1  23
NC=C=C1[C@H]2C[C@@H]12  34

O=C1N[C@@H](O)CC[C@H]1F  0
NC(=O)C(F)CCC=O  4
OC1=N[C@@H](O)CC[C@H]1F  10
N=C(O)C(F)CCC=O  18

NC1=NCNC1=O  0
NC1=NCN=C1O  11
Nc1nc[nH]c1O  15
NC1=NC=NC1O  21
N/C=N\C(N)=C=O  47
N=c1[nH][cH-][nH+]c1O  50
Nc1ncn[c-]1[OH2+]  76

CC(CC#N)C(=O)[O-]  0
C/C(CC#N)=C(/[O-])O  23
CC(C=C=N)C(=O)[O-]  34

CCC(C)(C)CC(=O)[O-]  0
CC(C)(C)CCC(=O)[O-]  0
CC(C)(C)C/C=C(\[O-])O  21
C=C([O-])OCC(C)(C)C  33

BNC(C)CSC=C  0
C=CSCC1[NH2+][BH-]1C  17
C=CSCC1C[BH2-][NH2+]1  24